Easiest reactions found, calculated (electronic energies, gas phase; relative to separate molecules; closed-shell steps only; machine-learned potential, ±0.8 kcal/mol)

**CO/C(CCC#N)=N\CC(F)(F)F**
* CO/C(=C/CC#N)NCC(F)(F)F, activation energy 68.7 kcal/mol, reaction energy 10.7 kcal/mol  ([1,3] hydrogen shift)

**COC(=O)C/N=C(\CS)OC**
* COC1=NCC(O)(OC)SC1, activation energy 38.5 kcal/mol, reaction energy 6.7 kcal/mol
* CO[C@@H]1C=N[C@](CS)(OC)O1, activation energy 65.0 kcal/mol, reaction energy 16.3 kcal/mol

**CC1=C(Cl)NO1.O=C(F)N1OO1**
* C[C@@]1([C@@](O)(F)N2OO2)ON=C1Cl, activation energy 19.0 kcal/mol, reaction energy -27.4 kcal/mol  (addition)